Isomers by computed energy, kJ/mol (gas phase, electronic energies; best shapes found; machine-learned potential, ±2 kJ/mol)

C=NC#C[C@H](C)[C@@](C)(N)S < C[C@H]1C#CNCS[C@]1(C)N < C=NC#C[C@H](C)[C@@](C)([NH3+])[S-] < C[C@H]1C#CNCN[C@@]1(C)S
0, 15, 75, 100

CC1=NN=C(Cl)CC1 < CC1C=CC(Cl)=NN1 < CC1CC=NN=C1Cl < CC1CC=C(Cl)N=N1 < C=C/C(Cl)=N\N=C\C < CC1=NN2[C@H](Cl)[C@H]2C1 < C=C/C(Cl)=N\N=C/C ≈ C[C@H]1[C@@H]2CC(Cl)=NN12 < ClC1=NN2CC2CC1
0, 16, 19, 59, 67, 72, 74, 74, 103

C=C(/N=C/C)/C(C)=N\C=S < C=C(/N=C\C)/C(C)=N\C=S < C=C1N(CC)C1(C)N=C=S
0, 8, 49

C=C(C)C(C)(CC)OC=O < CC/C(C)=C(\C)COC=O < CC/C(C)=C(/C)COC=O < C=C1COCOC1(C)CC
0, 3, 5, 67